Isomers, calculated energies in eV (gas phase, electronic energies; best shapes found; from a machine-learned potential, ±0.03 eV)

NC[C@]12S[C@H]1CC[C@H]2[SiH3] < NC[C@]1(S)C=CC[C@H]1[SiH3] < NCC(=S)/C=C\CC[SiH3]
0.00, 0.30, 0.87

CC[C@H](CS)[C@@](C)(N)C(C)=O < CC[C@H](CS)[C@@](C)(N)CC=O < CC[C@H](CS)[C@@](C)(N)[C@H]1CO1
0.00, 0.29, 1.18

CC1=C(O)C(PS)CO1 < C=CC(=[OH+])C(CO)P[S-] < C=C=C(O)C(CO)PS
0.00, 0.60, 1.05

C=C[C@]1(F)CO[Si@@H](Cl)N1 < FCCC1=N[SiH](Cl)OC1 < FC/C=C1/CO[SiH](Cl)N1 < N=C1CO[Si@H](Cl)[C@@H]1CF
0.00, 0.10, 0.12, 0.78

NC#C/C(=C/N)CO < N=C=C=C(CN)CO < [NH-]C=C=C(C=[NH2+])CO
0.00, 0.40, 1.18

CNC(=O)N(C)CO < C/N=C(/O)N(C)CO < C/N=C(\[O-])[NH+](C)CO < CNC1(O)OCN1C
0.00, 0.96, 1.14, 1.51